Calculated reactions (gas phase, no zero-point energy; relative to separate molecules; from a machine-learned potential)

product, barrier (kcal/mol)

Reactions of C#C/C(CC)=N\N=C
CCC1=C=CCN=N1	32.8 ± 0.6  (ring closure (ring of 6))
C=C.C=C=C=NN=C	64.4 ± 0.6  (loss of ethylene)
C1CC2=C(C1)N=NC2	76.5 ± 2.1
Reactions of C[Se](=O)CCC1CO1
C[Se+](O)[CH-]CC1CO1	40.9 ± 0.6  ([1,3] hydrogen shift)
[CH2-][Se+]1CCC(CO)O1	53.2 ± 0.6
Reactions of COC#CS.N[C@H]1[C@H]2C=N[C@@H]12
COC(=C=S)[C@@H]1N[C@H]2[C@@H](N)[C@H]21	4.9 ± 0.8  (addition)
COC(=C=S)N1C[C@@H]2[C@H](N)[C@@H]21	15.6 ± 0.8  (addition)
Reactions of COC(C)(Cl)CF
C=C(CF)OC.Cl	38.1 ± 0.5  (loss of hydrogen chloride)
CO/C(C)=C/F.Cl	41.7 ± 0.5  (loss of hydrogen chloride)
CC(=O)CF.CCl	73.0 ± 0.5  (loss of chloromethane)
COC(CF)CCl	74.5 ± 0.5
CO[C@H](C)[C@H](F)Cl	75.7 ± 0.5
C=C(Cl)CF.CO	76.0 ± 0.5  (loss of methanol)
C/C(Cl)=C\F.CO	80.2 ± 0.5  (loss of methanol)